Computed reactions and barriers (gas phase, electronic energies; reactants and products apart; closed-shell steps only)

reactant: Cl[C:2](C1CS1)=[S:1].SNOC(=[CH2:3])[CH3:4]
product: SNOC([CH2:3][S:1][C@@H:2](Cl)[C@H]1CS1)=[CH2:4]
bonds: broken C4–H5; formed S1–C3, C2–H5
reaction energy: -66 ± 4 kJ/mol
barrier: 96 ± 4 kJ/mol


reactant: CNC1=C(C)[CH2:1][CH:2]1C
product: CN/C(C(C)=[CH2:1])=[CH:2]/C
bonds: broken C1–C2
reaction energy: -18 ± 2 kJ/mol
barrier: 169 ± 2 kJ/mol

reactant: CC1=[C:2]([NH:1]C)[CH:3](C)C1
product: CC(C[CH2:3]C)=[C:2]=[N:1]C
bonds: broken N1–H4, C2–C3; formed C3–H4
reaction energy: 6 ± 2 kJ/mol
barrier: 387 ± 2 kJ/mol


reactant: CCC/[CH:4]=[CH:3]/[O:2]C(C)=[CH2:1]
product: CC([CH3:1])=[O:2].CCC[C:4]#[CH:3]
bonds: broken O2–C3, C4–H5; formed C1–H5
reaction energy: 65 ± 2 kJ/mol
barrier: 252 ± 2 kJ/mol

reactant: C=[C:1]([CH3:2])[O:3]/C=[CH:4]/CCC
product: C=[C:1]=[CH2:2].CCC[CH2:4]C=[O:3]
bonds: broken C1–O3, C2–H5; formed C4–H5
reaction energy: 98 ± 2 kJ/mol
barrier: 267 ± 2 kJ/mol

reactant: CC[CH2:4]/C=[CH:3]/O[C:2](C)=[CH2:1]
product: CC/[CH:4]=C\[CH:3]1O[C:2]1(C)[CH3:1]
bonds: broken C4–H5; formed C1–H5, C2–C3
reaction energy: 11 ± 2 kJ/mol
barrier: 287 ± 2 kJ/mol